Easiest reactions found, calculated (gas phase, no zero-point energy; products apart; machine-learned potential, ±2 kJ/mol)

From CS(=O)C[Si](C)(C)C

| product | reaction energy (kJ/mol) | barrier (kJ/mol) |
|---|---|---|
| [CH2-][S+](C)O[Si](C)(C)C | 15 | 95 |
| C[S+](O)[CH-][Si](C)(C)C | 97 | 201 |
| CC[Si](C)(C)OSC | -107 | 202 |
| [CH2-][S+](O)C[Si](C)(C)C | 121 | 209 |

From CS(=O)CS(C)=O

| product | reaction energy (kJ/mol) | barrier (kJ/mol) |
|---|---|---|
| CS(=O)[CH-][S+](C)O | 76 | 196 |
| [CH2-][S+](O)CS(C)=O | 115 | 219 |
| C=S=O.[CH2-][S+](C)O | 173 | 236 |

From CP(C)CS(C)=O

| product | reaction energy (kJ/mol) | barrier (kJ/mol) |
|---|---|---|
| [CH2-][S+](C)OP(C)C | 72 | 183 |
| CP(C)[CH-][S+](C)O | 95 | 195 |
| [CH2-][S+](O)CP(C)C | 122 | 212 |
| C=PC.[CH2-][S+](C)O | 245 | 269 |

From CSCS(C)=O

| product | reaction energy (kJ/mol) | barrier (kJ/mol) |
|---|---|---|
| CS[CH-][S+](C)O | 101 | 195 |
| [CH2-][S+](O)CSC | 123 | 213 |
| C=S.[CH2-][S+](C)O | 225 | 275 |
| C=O.CSSC | 5 | 301 |
| CO[S+](C)C[S-] | 164 | 310 |
| CCS(=O)SC | -33 | 338 |

From CN(C)CS(C)=O

| product | reaction energy (kJ/mol) | barrier (kJ/mol) |
|---|---|---|
| CSO.[CH]N(C)C | 201 | 166 |
| CN(C)[CH-][S+](C)O | 115 | 209 |
| [CH2-][S+](O)CN(C)C | 116 | 211 |
| C=NC.[CH2-][S+](C)O | 172 | 377 |

From CSNC(=O)N[Si](C)(C)C

| product | reaction energy (kJ/mol) | barrier (kJ/mol) |
|---|---|---|
| CSNC(=N)O[Si](C)(C)C | 15 | 95 |
| CS/N=C(/O)N[Si](C)(C)C | 47 | 163 |
| CSN/C(O)=N\[Si](C)(C)C | 69 | 195 |
| CS/N=C(\[O-])[NH2+][Si](C)(C)C | 136 | 212 |
| CSN.C[Si](C)(C)N=C=O | 51 | 219 |
| C=S.C[Si](C)(C)NC(N)=O | 63 | 287 |